Easiest reactions found, calculated (gas phase, no zero-point energy; products apart; closed-shell steps only; from a machine-learned potential)

**C[C@@H]1[SiH2][C@@H]1Br**

| product | barrier (eV) | reaction energy (eV) |
|---|---|---|
| C/C=C\[SiH2]Br | 1.71 ± 0.02 | -2.08 ± 0.02 |
| C=CC([SiH3])Br | 1.88 ± 0.02 | -0.48 ± 0.02 |
| CC(=[SiH2])CBr | 2.66 ± 0.02 | +0.21 ± 0.02 |

---

**C/C=C1\C(CS)=NOC1N**

| product | barrier (eV) | reaction energy (eV) |
|---|---|---|
| C/C=C1/[C@@H](N)ON[C@@]12CS2 | 1.81 ± 0.03 | +0.73 ± 0.03 |
| C/C=C(/C=N)C(CS)N=O | 2.57 ± 0.03 | +1.28 ± 0.03 |
| C/C=C(C=N)\C(CS)=N/O | 2.77 ± 0.03 | +0.55 ± 0.03 |
| C[C@@H]1/C(=C(\CS)N=O)[C@H]1N | 2.91 ± 0.03 | +2.10 ± 0.03 |

---

**CSC(C)(S)CP**

| product | barrier (eV) | reaction energy (eV) |
|---|---|---|
| CC(=S)CP.CS | 1.69 ± 0.02 | +0.74 ± 0.02 |
| CS/C(C)=C/P.S | 2.41 ± 0.02 | +0.85 ± 0.02 |
| C=C(CP)SC.S | 2.45 ± 0.02 | +0.81 ± 0.02 |
| C/C(S)=C/P.CS | 2.76 ± 0.02 | +0.85 ± 0.02 |
| CP.CSC(C)=S | 3.24 ± 0.02 | +0.41 ± 0.02 |
| C.CSC(=S)CP | 3.62 ± 0.09 | +0.28 ± 0.02 |

---

**N/N=C/C1=CNCN1N**

| product | barrier (eV) | reaction energy (eV) |
|---|---|---|
| C=[N+](N)[C-](C=N)/C=N/N | 1.24 ± 0.03 | +0.87 ± 0.03 |
| N.N/N=C/C1=NCN=C1 | 1.89 ± 0.03 | -1.17 ± 0.03 |

---

**C[C@@H](N)[C@](C)(S)ON**

| product | barrier (eV) | reaction energy (eV) |
|---|---|---|
| CC(=S)C(C)N.NO | 1.80 ± 0.02 | +0.69 ± 0.02 |
| C=C(S)C(C)N.NO | 2.68 ± 0.02 | +0.85 ± 0.02 |
| C=CC(C)(S)ON.N | 3.18 ± 0.03 | +0.86 ± 0.02 |
| CC(C)(S)C(N)ON | 3.98 ± 0.02 | -0.12 ± 0.02 |

---

**CCN1O[C@@H](C)CO[C@H]1C**

| product | barrier (eV) | reaction energy (eV) |
|---|---|---|
| C[C]N(CC)OC(C)CO | 2.45 ± 0.03 | +1.73 ± 0.03 |
| C/C=N/[C@H](C)OC[C@H](C)O | 2.78 ± 0.03 | -1.14 ± 0.03 |
| C=COCC(C)ONCC | 3.13 ± 0.03 | +0.79 ± 0.03 |
| CCN(C)[C@@H]1OC[C@H](C)O1 | 3.29 ± 0.03 | -1.26 ± 0.03 |